[1,5] hydrogen shift, calculated barrier and reaction energy (electronic energies, gas phase; closed-shell steps only)

(barrier, reaction energy; kcal/mol)
C=C/C(C)=C\CCO | C/C=C(C)\C=C\CO | 42.2 ± 0.4 | -0.7 ± 0.3
C/C=C/c1ccco1 | C=C/C=C1\CC=CO1 | 80.2 ± 0.3 | +17.2 ± 0.3
CCC1C=C1C=C=NC | CCC1=CC/1=C/C=N\C | 57.1 ± 0.6 | -6.5 ± 0.6
C/C=C\c1cccs1 | CC=C=C1C=CCS1 | 104.0 ± 0.6 | +29.2 ± 0.6
CC(=S)/C(N)=C(/C)O | CC(=O)/C(N)=C(/C)S | 4.7 ± 0.6 | -0.1 ± 0.6
C/C(=C\c1ccncc1)C(C)C | C=C(/C=C1/C=CN=CC1)C(C)C | 52.8 ± 0.9 | +29.4 ± 0.8